Isomers by computed energy, kcal/mol (electronic energies, gas phase; best shapes found; machine-learned potential, ±0.6 kcal/mol)

isomer,energy
COCCC(=O)SC,0.0
CSC1(O)CCOC1,3.0
COCCC(=S)OC,13.9
COC/C=C(\O)SC,17.6